Easiest reactions found, calculated (electronic energies, gas phase; relative to separate molecules)

{
 "reactant": "C#[N+][O-].Cc1ccc(C2=CCC2)cc1",
 "reactions_kcal_mol": [
  {
   "product": "Cc1ccc([C@]23C=NO[C@H]2CC3)cc1",
   "reaction_energy": -47.9,
   "barrier": 13.6,
   "error": 1.0,
   "type": "[3+2] cycloaddition"
  },
  {
   "product": "CC1=C[C@H]2ON=C[C@@]2(C2=CCC2)C=C1",
   "reaction_energy": -8.9,
   "barrier": 24.4,
   "error": 1.0,
   "type": "cycloaddition"
  }
 ]
}
{
 "reactant": "C#[N+][O-].O=C(O)CC1=CCC1",
 "reactions_kcal_mol": [
  {
   "product": "O=C(O)C[C@]12CC[C@H]1C=NO2",
   "reaction_energy": -53.2,
   "barrier": 11.5,
   "error": 0.8,
   "type": "[3+2] cycloaddition"
  }
 ]
}
{
 "reactant": "OC1=CCC1.c1ccoc1",
 "reactions_kcal_mol": [
  {
   "product": "O[C@]12CC[C@H]1[C@H]1C=C[C@@H]2O1",
   "reaction_energy": -12.3,
   "barrier": 28.4,
   "error": 0.4,
   "type": "[4+2] cycloaddition"
  },
  {
   "product": "O=C1CC[C@H]1[C@H]1C=COC1",
   "reaction_energy": -21.4,
   "barrier": 31.9,
   "error": 0.5,
   "type": "addition"
  },
  {
   "product": "O=C1CC[C@H]1[C@H]1CC=CO1",
   "reaction_energy": -23.3,
   "barrier": 32.7,
   "error": 0.4,
   "type": "addition"
  },
  {
   "product": "O=C1CC[C@H]1[C@@H]1C=COC1",
   "reaction_energy": -21.2,
   "barrier": 32.9,
   "error": 0.4,
   "type": "addition"
  },
  {
   "product": "O[C@]1([C@H]2CC=CO2)C=CC1",
   "reaction_energy": -6.0,
   "barrier": 41.7,
   "error": 0.4,
   "type": "addition"
  },
  {
   "product": "OC1=C(C2C=CCO2)CC1",
   "reaction_energy": -4.8,
   "barrier": 51.0,
   "error": 0.4,
   "type": "addition"
  },
  {
   "product": "OC1=CC[C@H]1[C@@H]1C=CCO1",
   "reaction_energy": -7.5,
   "barrier": 67.9,
   "error": 0.4,
   "type": "addition"
  }
 ]
}
{
 "reactant": "N#CC1=CCC1.c1ccoc1",
 "reactions_kcal_mol": [
  {
   "product": "N#C[C@]1([C@@H]2C=COC2)C=CC1",
   "reaction_energy": -4.8,
   "barrier": 43.3,
   "error": 0.8,
   "type": "addition"
  },
  {
   "product": "C1=N[C@H]2C=CO[C@H]2[C@@H]2CCC=12",
   "reaction_energy": 29.8,
   "barrier": 44.3,
   "error": 0.8,
   "type": "[4+2] cycloaddition"
  },
  {
   "product": "C1=N[C@H]2OC=C[C@H]2[C@H]2CCC=12",
   "reaction_energy": 31.7,
   "barrier": 51.0,
   "error": 0.8,
   "type": "[4+2] cycloaddition"
  },
  {
   "product": "N#CC1=CC[C@H]1[C@H]1C=CCO1",
   "reaction_energy": -5.9,
   "barrier": 63.4,
   "error": 0.8,
   "type": "addition"
  },
  {
   "product": "N=C=C1CCC1c1ccoc1",
   "reaction_energy": 0.9,
   "barrier": 66.4,
   "error": 0.8,
   "type": "addition"
  },
  {
   "product": "N=C(C1=CCC1)C1C=C=CO1",
   "reaction_energy": 62.1,
   "barrier": 91.7,
   "error": 0.8,
   "type": "addition"
  }
 ]
}
{
 "reactant": "OCC1=CCC1.c1ccoc1",
 "reactions_kcal_mol": [
  {
   "product": "OCC1=CC[C@H]1[C@H]1CC=CO1",
   "reaction_energy": -11.2,
   "barrier": 36.3,
   "error": 0.4,
   "type": "addition"
  },
  {
   "product": "O/C=C1/CC[C@H]1[C@H]1C=COC1",
   "reaction_energy": -11.5,
   "barrier": 42.7,
   "error": 0.5,
   "type": "addition"
  },
  {
   "product": "OCC1=CC[C@H]1[C@@H]1C=COC1",
   "reaction_energy": -7.1,
   "barrier": 44.8,
   "error": 0.5,
   "type": "addition"
  },
  {
   "product": "C1=CC(OCC2=CCC2)OC1",
   "reaction_energy": -2.4,
   "barrier": 58.6,
   "error": 0.5,
   "type": "addition"
  },
  {
   "product": "OCC1=CC[C@H]1[C@@H]1C=CCO1",
   "reaction_energy": -6.0,
   "barrier": 66.4,
   "error": 0.5,
   "type": "addition"
  }
 ]
}
{
 "reactant": "COC(=O)C1=CCC1.c1ccoc1",
 "reactions_kcal_mol": [
  {
   "product": "COC1=C2CC[C@H]2[C@@H]2OC=C[C@@H]2O1",
   "reaction_energy": 10.6,
   "barrier": 34.5,
   "error": 0.5,
   "type": "[4+2] cycloaddition"
  },
  {
   "product": "COC(=O)[C@]1([C@H]2CC=CO2)C=CC1",
   "reaction_energy": -6.0,
   "barrier": 38.1,
   "error": 0.5,
   "type": "addition"
  },
  {
   "product": "COC(=O)[C@]1([C@@H]2C=COC2)C=CC1",
   "reaction_energy": -4.6,
   "barrier": 42.2,
   "error": 0.5,
   "type": "addition"
  }
 ]
}
{
 "reactant": "COCC1=CCC1.c1ccoc1",
 "reactions_kcal_mol": [
  {
   "product": "COCC1=CC[C@H]1[C@@H]1CC=CO1",
   "reaction_energy": -9.7,
   "barrier": 39.0,
   "error": 0.5,
   "type": "addition"
  },
  {
   "product": "CO/C=C1\\CC[C@H]1[C@@H]1C=CCO1",
   "reaction_energy": -9.4,
   "barrier": 53.6,
   "error": 2.1,
   "type": "addition"
  }
 ]
}
{
 "reactant": "CC1=CCC1.c1ccoc1",
 "reactions_kcal_mol": [
  {
   "product": "C[C@]12CC[C@H]1[C@@H]1C=C[C@H]2O1",
   "reaction_energy": -18.1,
   "barrier": 23.7,
   "error": 0.4,
   "type": "[4+2] cycloaddition"
  },
  {
   "product": "C[C@]1([C@H]2CC=CO2)C=CC1",
   "reaction_energy": -6.8,
   "barrier": 37.2,
   "error": 0.4,
   "type": "addition"
  },
  {
   "product": "C=C1CC[C@H]1[C@@H]1C=COC1",
   "reaction_energy": -6.1,
   "barrier": 45.7,
   "error": 0.4,
   "type": "addition"
  },
  {
   "product": "CC1(c2ccoc2)CCC1",
   "reaction_energy": -27.4,
   "barrier": 89.1,
   "error": 0.4,
   "type": "addition"
  }
 ]
}
{
 "reactant": "CC(=O)C1=CCC1.c1ccoc1",
 "reactions_kcal_mol": [
  {
   "product": "CC(=O)[C@]1([C@@H]2C=COC2)C=CC1",
   "reaction_energy": -3.9,
   "barrier": 42.2,
   "error": 0.5,
   "type": "addition"
  },
  {
   "product": "CC(=O)[C@]1([C@H]2C=COC2)C=CC1",
   "reaction_energy": -3.5,
   "barrier": 43.7,
   "error": 0.5,
   "type": "addition"
  },
  {
   "product": "CC(=O)C1=CC[C@H]1[C@H]1C=CCO1",
   "reaction_energy": -6.3,
   "barrier": 67.8,
   "error": 0.5,
   "type": "addition"
  },
  {
   "product": "C/C(O)=C1/CCC1c1ccco1",
   "reaction_energy": -18.8,
   "barrier": 72.2,
   "error": 0.6,
   "type": "addition"
  }
 ]
}
{
 "reactant": "CCC1=CCC1.c1ccoc1",
 "reactions_kcal_mol": [
  {
   "product": "CC[C@]12CC[C@H]1[C@H]1C=C[C@@H]2O1",
   "reaction_energy": -14.1,
   "barrier": 24.2,
   "error": 0.5,
   "type": "[4+2] cycloaddition"
  },
  {
   "product": "CCC1=C(C2C=CCO2)CC1",
   "reaction_energy": -6.1,
   "barrier": 51.0,
   "error": 0.4,
   "type": "addition"
  },
  {
   "product": "CCC1=CC[C@H]1[C@H]1C=CCO1",
   "reaction_energy": -6.2,
   "barrier": 65.5,
   "error": 0.4,
   "type": "addition"
  },
  {
   "product": "CCC1(c2ccco2)CCC1",
   "reaction_energy": -30.8,
   "barrier": 87.5,
   "error": 0.5,
   "type": "addition"
  }
 ]
}
{
 "reactant": "C1=C(c2ccccc2)CC1.c1ccoc1",
 "reactions_kcal_mol": [
  {
   "product": "C1=C[C@@H]2O[C@H]1[C@H]1CC[C@@]21c1ccccc1",
   "reaction_energy": -15.8,
   "barrier": 21.5,
   "error": 0.6,
   "type": "[4+2] cycloaddition"
  },
  {
   "product": "C1=C[C@H]2[C@@H](O1)[C@@H]1C=C[C@H]2C(C2=CCC2)=C1",
   "reaction_energy": 12.7,
   "barrier": 42.0,
   "error": 0.7,
   "type": "[4+2] cycloaddition"
  }
 ]
}
{
 "reactant": "O=CC1=CCC1.c1ccoc1",
 "reactions_kcal_mol": [
  {
   "product": "O=C[C@]12CC[C@H]1[C@@H]1C=C[C@H]2O1",
   "reaction_energy": -17.8,
   "barrier": 17.8,
   "error": 0.5,
   "type": "[4+2] cycloaddition"
  }
 ]
}